Lowest calculated barriers found (electronic energies, gas phase; products apart; closed-shell steps only)

**COC(=O)COCOCCC(C)=O**

| product | barrier (kcal/mol) | reaction energy (kcal/mol) | kind |
|---|---|---|---|
| C=CC(C)=O.COC(=O)COCO | 65.9 ± 0.5 | 13.8 ± 0.5 |  |
| C=C(O)OC.CC(=O)CCOC=O | 72.2 ± 0.5 | 10.3 ± 0.5 |  |
| C=O.COC(=O)COCCC(C)=O | 78.1 ± 0.5 | 17.3 ± 0.5 | loss of formaldehyde |
| C=COCOCC(=O)OC.CC=O | 85.4 ± 0.5 | 30.4 ± 0.5 | loss of acetaldehyde |


**COCOCF**

| product | barrier (kcal/mol) | reaction energy (kcal/mol) | kind |
|---|---|---|---|
| COC.O=CF | 72.4 ± 0.4 | 3.5 ± 0.4 |  |
| C=O.COCF | 82.0 ± 0.4 | 16.3 ± 0.4 | loss of formaldehyde |
| CO.[CH2-]/[O+]=C\F | 86.5 ± 0.4 | 75.3 ± 0.4 | loss of methanol |
| CF.COC=O | 90.3 ± 0.5 | -3.6 ± 0.4 | loss of fluoromethane |
| C.C=O.O=CF | 90.9 ± 0.4 | 7.3 ± 0.4 |  |
| COC1CO1.F | 92.6 ± 0.4 | 21.8 ± 0.4 | loss of hydrogen fluoride |
| C=O.C=O.CF | 97.1 ± 0.4 | 33.9 ± 0.4 |  |


**CC(=O)CCOCOCc1ccco1**

| product | barrier (kcal/mol) | reaction energy (kcal/mol) | kind |
|---|---|---|---|
| C=C(O)CCOCOCc1ccco1 | 70.3 ± 0.6 | 11.6 ± 0.6 | [1,3] hydrogen shift |
| COCCC(C)=O.O=Cc1ccco1 | 76.2 ± 0.6 | 8.1 ± 0.6 |  |
| C=O.CC(=O)CCOCc1ccco1 | 78.6 ± 0.6 | 16.7 ± 0.6 | loss of formaldehyde |
| C.O=C=CCOCOCc1ccco1 | 91.8 ± 0.6 | 28.2 ± 0.6 | loss of methane |


**COCOCOC(C)=O**

| product | barrier (kcal/mol) | reaction energy (kcal/mol) | kind |
|---|---|---|---|
| C=O.CC=O.COC=O | 64.8 ± 0.4 | 28.1 ± 0.4 |  |
| CC=O.COCOC=O | 71.6 ± 0.4 | 15.1 ± 0.4 | loss of acetaldehyde |
| C=C(O)OCOCOC | 79.1 ± 0.4 | 28.4 ± 0.4 | [1,3] hydrogen shift |
| C=C=O.COCOCO | 80.5 ± 0.4 | 36.7 ± 0.4 | loss of ketene |
| C=O.COCOC(C)=O | 81.0 ± 0.4 | 16.1 ± 0.4 | loss of formaldehyde |
| COC(C)=O.COC=O | 83.0 ± 0.4 | -7.8 ± 0.4 |  |
| CC(=O)COCOCO | 85.1 ± 0.4 | 12.9 ± 0.4 |  |
| CO[C@@H]1OCO[C@]1(C)O | 91.9 ± 0.4 | 2.7 ± 0.4 |  |
| CCOCOC.O=C=O | 92.2 ± 0.4 | -11.1 ± 0.4 | loss of carbon dioxide |
| COCOCOC.[C-]#[O+] | 114.6 ± 0.4 | 25.7 ± 0.4 | loss of carbon monoxide |


**C#CCCOCOCc1ccc(F)cc1**

| product | barrier (kcal/mol) | reaction energy (kcal/mol) | kind |
|---|---|---|---|
| C#CCCOC=O.C=C1C=CC(F)=CC1 | 58.2 ± 1.1 | 17.2 ± 1.1 |  |
| C#CCCOC=O.Cc1ccc(F)cc1 | 77.3 ± 2.3 | -14.8 ± 1.1 |  |


**CSCOCOCc1ccc(Cl)cc1**

| product | barrier (kcal/mol) | reaction energy (kcal/mol) | kind |
|---|---|---|---|
| C=C1C=CC(Cl)=CC1.CSCOC=O | 60.5 ± 1.0 | 20.9 ± 1.0 |  |